Computed reactions and their energies (electronic energies, gas phase; reactants and products apart; machine-learned potential, ±0.6 kcal/mol)

Reactions of CSC(=S)CCl.Cn1cc[nH]o[nH]1

| product | reaction energy (kcal/mol) | kind |
|---|---|---|
| CS[C@H](CCl)S[C@H]1C=NONN1C | -18 | addition |
| CS/C(=C\Cl)SC1CN(C)NON1 | -4 | addition |

---

Reactions of CC[C@](C)(CN)[C@@H](O)F

| product | reaction energy (kcal/mol) | kind |
|---|---|---|
| CCC(C)(C=O)CN.F | 15 | loss of hydrogen fluoride |
| CCC(C)CN.O=CF | 15 |  |
| C=N.CC[C@@H](C)[C@@H](O)F | 27 |  |
| CC[C@@](O)(F)[C@H](C)CN | 1 |  |

---

Reactions of Cc1ccoc1O.FC1=NN2CC12

| product | reaction energy (kcal/mol) | kind |
|---|---|---|
| Cc1ccoc1O[C@]1(F)NN2C[C@H]21 | -23 | addition |